[R]CC(=O)ON=C (loss of hydrogen cyanide): computed barriers for 51 substituents R (gas phase, no zero-point energy; lowest routes found; ±0.6 kcal/mol)

R = cyano: C=NOC(=O)CC#N → C#N.N#CCC(=O)O

barrier, kcal/mol
C=NOC(=O)CBr → C#N.O=C(O)CBr: 34
C=NOC(=O)CCl → C#N.O=C(O)CCl: 34
C=NOC(=O)Cc1cccs1 → C#N.O=C(O)Cc1cccs1: 34
C=NOC(=O)CC(=O)OC → C#N.COC(=O)CC(=O)O: 34
C#CCC(=O)ON=C → C#CCC(=O)O.C#N: 34
C=NOC(=O)CS → C#N.O=C(O)CS: 34
C=NOC(=O)CC#CC → C#N.CC#CCC(=O)O: 34
C=NOC(=O)COC(F)(F)F → C#N.O=C(O)COC(F)(F)F: 34
C=NOC(=O)Cc1ccc(F)cc1 → C#N.O=C(O)Cc1ccc(F)cc1: 34
C=NOC(=O)Cc1ccc(C#N)cc1 → C#N.N#Cc1ccc(CC(=O)O)cc1: 34
C=NOC(=O)CC#N → C#N.N#CCC(=O)O: 34
C=NOC(=O)C[N+](=O)[O-] → C#N.O=C(O)C[N+](=O)[O-]: 35
C=NOC(=O)CC(F)(F)F → C#N.O=C(O)CC(F)(F)F: 35
C=NOC(=O)Cc1ccccc1 → C#N.O=C(O)Cc1ccccc1: 35
C=NOC(=O)CCCl → C#N.O=C(O)CCCl: 35
C=NOC(C)=O → C#N.CC(=O)O: 35
C=NOC(=O)Cc1ccc(C)cc1 → C#N.Cc1ccc(CC(=O)O)cc1: 35
C=NOC(=O)CC(=C)C → C#N.C=C(C)CC(=O)O: 35
C=NOC(=O)COC → C#N.COCC(=O)O: 35
C=NOC(=O)CC(C)=O → C#N.CC(=O)CC(=O)O: 35
C=NOC(=O)CN → C#N.NCC(=O)O: 35
C=NOC(=O)CN(C)C → C#N.CN(C)CC(=O)O: 35
C=NOC(=O)CC1CO1 → C#N.O=C(O)CC1CO1: 35
C=NOC(=O)CSC → C#N.CSCC(=O)O: 35
C=NOC(=O)CC1CC1 → C#N.O=C(O)CC1CC1: 35
C=NOC(=O)CCC → C#N.CCCC(=O)O: 35
C=NOC(=O)Cc1ccco1 → C#N.O=C(O)Cc1ccco1: 35
C=NOC(=O)CC=O → C#N.O=CCC(=O)O: 35
C=NOC(=O)Cc1ccc(Cl)cc1 → C#N.O=C(O)Cc1ccc(Cl)cc1: 35
C=NOC(=O)CCC(C)=O → C#N.CC(=O)CCC(=O)O: 35
C=NOC(=O)CCCO → C#N.O=C(O)CCCO: 35
C=CCC(=O)ON=C → C#N.C=CCC(=O)O: 35
C=NOC(=O)CC → C#N.CCC(=O)O: 35
C=NOC(=O)CO → C#N.O=C(O)CO: 35
C=NOC(=O)CCO → C#N.O=C(O)CCO: 35
C=NOC(=O)CC(C)(C)C → C#N.CC(C)(C)CC(=O)O: 35
C=NOC(=O)CS(C)=O → C#N.CS(=O)CC(=O)O: 35
C=NOC(=O)CC(=O)O → C#N.O=C(O)CC(=O)O: 36
C=NOC(=O)CCOC → C#N.COCCC(=O)O: 36
C=NOC(=O)CNC(C)=O → C#N.CC(=O)NCC(=O)O: 36
C=NOC(=O)COc1ccccc1 → C#N.O=C(O)COc1ccccc1: 36
C=NOC(=O)CC(N)=O → C#N.NC(=O)CC(=O)O: 36
C#CCCC(=O)ON=C → C#CCCC(=O)O.C#N: 36
C=NOC(=O)CP(C)C → C#N.CP(C)CC(=O)O: 36
C=CCCC(=O)ON=C → C#N.C=CCCC(=O)O: 36
C=NOC(=O)CCN → C#N.NCCC(=O)O: 37
C=NOC(=O)CCC(=O)O → C#N.O=C(O)CCC(=O)O: 37
C=NOC(=O)COC(C)=O → C#N.CC(=O)OCC(=O)O: 37
C=NOC(=O)CF → C#N.O=C(O)CF: 37
C=NOC(=O)CC(F)F → C#N.O=C(O)CC(F)F: 37
C=NOC(=O)CB(O)O → C#N.O=C(O)CB(O)O: 38